Computed reactions and their energies (gas phase, no zero-point energy)

C=C([SiH2]C)C(C)=O

| product | reaction energy (kJ/mol) |
|---|---|
| C=C=C(C)O[SiH2]C | 19 ± 2 |
| C[SiH2]C1=C(C)OC1 | 96 ± 2 |
| C=C(O)C(=C)[SiH2]C | 55 ± 2 |

* * *

CN/C=C(\N)[PH]#[N+][O-]

| product | reaction energy (kJ/mol) |
|---|---|
| C/N=C/C1(N)PN1O | -4 ± 9 |
| CN/C=C(N)/P=[NH+]\[O-] | -50 ± 9 |
| CN/C=C(N)/P=N/O | -56 ± 9 |
| CNCC(N)=P#[N+][O-] | -27 ± 9 |
| CN[C@@H]1P2N(O)[C@@]12N | 27 ± 9 |